Easiest reactions found, calculated (electronic energies, gas phase; reactants and products apart; closed-shell steps only)

{
 "reactant": "CC1N=NCC1=O",
 "reactions_kj_mol": [
  {
   "product": "CC1N=[NH+]C=C1[O-]",
   "reaction_energy": 28,
   "barrier": 258,
   "error": 2,
   "type": "[1,2] hydrogen shift"
  },
  {
   "product": "CC1=NN=CC1=O.[H][H]",
   "reaction_energy": 135,
   "barrier": 281,
   "error": 2,
   "type": "loss of hydrogen"
  },
  {
   "product": "C=N/N=C(/C)C=O",
   "reaction_energy": 55,
   "barrier": 287,
   "error": 9
  },
  {
   "product": "C/C=N\\N=C/C=O",
   "reaction_energy": 60,
   "barrier": 308,
   "error": 9
  },
  {
   "product": "CC1=C(O)CN=N1",
   "reaction_energy": 14,
   "barrier": 308,
   "error": 2
  },
  {
   "product": "C/C=N/N=C\\C=O",
   "reaction_energy": 55,
   "barrier": 310,
   "error": 9
  },
  {
   "product": "C.O=C1C=NN=C1",
   "reaction_energy": 98,
   "barrier": 337,
   "error": 2,
   "type": "loss of methane"
  }
 ]
}

{
 "reactant": "CCN(CC)NCOC",
 "reactions_kj_mol": [
  {
   "product": "C=O.CCN(CC)NC",
   "reaction_energy": 55,
   "barrier": 298,
   "error": 3,
   "type": "loss of formaldehyde"
  },
  {
   "product": "C/C=N/CC.COCN",
   "reaction_energy": -47,
   "barrier": 326,
   "error": 3
  },
  {
   "product": "C.CCN(CC)NC=O",
   "reaction_energy": -73,
   "barrier": 429,
   "error": 3,
   "type": "loss of methane"
  }
 ]
}

{
 "reactant": "CSC1=CCC1.[CH2-][S+](C)C",
 "reactions_kj_mol": [
  {
   "product": "CSC.CSCC1=CCC1",
   "reaction_energy": -213,
   "barrier": 126,
   "error": 3
  }
 ]
}

{
 "reactant": "C=CSC(=C)S.CC1N=C1C#N",
 "reactions_kj_mol": [
  {
   "product": "C=CSC(=S)C[C@@]1(C#N)N[C@@H]1C",
   "reaction_energy": -197,
   "barrier": 36,
   "error": 4,
   "type": "addition"
  }
 ]
}

{
 "reactant": "NC(O)=C=C/C(Cl)=C(/N)S",
 "reactions_kj_mol": [
  {
   "product": "NC(=S)/C(Cl)=C\\C=C(/N)O",
   "reaction_energy": -144,
   "barrier": 9,
   "error": 3,
   "type": "[1,5] hydrogen shift"
  },
  {
   "product": "NC(O)=C=C/C(Cl)=C(/[NH3+])[S-]",
   "reaction_energy": 78,
   "barrier": 146,
   "error": 3,
   "type": "[1,3] hydrogen shift"
  },
  {
   "product": "NC([O-])=C=CC(Cl)C(=[NH2+])S",
   "reaction_energy": 123,
   "barrier": 165,
   "error": 3,
   "type": "[1,5] hydrogen shift"
  },
  {
   "product": "N=C(S)/C(Cl)=C\\C=C(/N)O",
   "reaction_energy": -86,
   "barrier": 283,
   "error": 3,
   "type": "[1,5] hydrogen shift"
  }
 ]
}

{
 "reactant": "C[C@@]12C[C@@H](NCO1)O2",
 "reactions_kj_mol": [
  {
   "product": "C=O.CC(=O)CC=N",
   "reaction_energy": 39,
   "barrier": 115,
   "error": 2,
   "type": "loss of formaldehyde"
  },
  {
   "product": "CC1(O)CC=NCO1",
   "reaction_energy": -71,
   "barrier": 226,
   "error": 2
  }
 ]
}

{
 "reactant": "CP(O)CC(C)(F)Cl",
 "reactions_kj_mol": [
  {
   "product": "C/C(F)=C/P(C)O.Cl",
   "reaction_energy": 81,
   "barrier": 217,
   "error": 2,
   "type": "loss of hydrogen chloride"
  },
  {
   "product": "C=C(F)CP(C)O.Cl",
   "reaction_energy": 89,
   "barrier": 227,
   "error": 2,
   "type": "loss of hydrogen chloride"
  },
  {
   "product": "C/C(Cl)=C\\P(C)O.F",
   "reaction_energy": 63,
   "barrier": 267,
   "error": 2,
   "type": "loss of hydrogen fluoride"
  },
  {
   "product": "C=C(Cl)CP(C)O.F",
   "reaction_energy": 71,
   "barrier": 270,
   "error": 2,
   "type": "loss of hydrogen fluoride"
  },
  {
   "product": "CP(O)C(C)(F)CCl",
   "reaction_energy": 21,
   "barrier": 271,
   "error": 2
  },
  {
   "product": "C=PCC(C)(F)Cl.O",
   "reaction_energy": 159,
   "barrier": 283,
   "error": 2,
   "type": "loss of water"
  },
  {
   "product": "CC(C)(F)Cl.CP=O",
   "reaction_energy": 84,
   "barrier": 301,
   "error": 2
  },
  {
   "product": "C.CC(F)(Cl)CP=O",
   "reaction_energy": 87,
   "barrier": 304,
   "error": 2,
   "type": "loss of methane"
  },
  {
   "product": "CP(O)CC(F)CCl",
   "reaction_energy": 19,
   "barrier": 315,
   "error": 2
  }
 ]
}

{
 "reactant": "CCC(OCS)C(C)(C)F",
 "reactions_kj_mol": [
  {
   "product": "C=S.CCC(O)C(C)(C)F",
   "reaction_energy": 78,
   "barrier": 171,
   "error": 3
  },
  {
   "product": "CCC(OCS)=C(C)C.F",
   "reaction_energy": 76,
   "barrier": 264,
   "error": 3,
   "type": "loss of hydrogen fluoride"
  },
  {
   "product": "C=C(C)C(CC)OCS.F",
   "reaction_energy": 80,
   "barrier": 279,
   "error": 3,
   "type": "loss of hydrogen fluoride"
  },
  {
   "product": "C/C=C\\C(C)(C)F.OCS",
   "reaction_energy": 81,
   "barrier": 328,
   "error": 3
  },
  {
   "product": "CCC(=O)C(C)(C)F.CS",
   "reaction_energy": 5,
   "barrier": 328,
   "error": 3,
   "type": "loss of methanethiol"
  },
  {
   "product": "CCCC(C)(C)F.O=CS",
   "reaction_energy": 3,
   "barrier": 392,
   "error": 9
  },
  {
   "product": "CC[C@@H](O)[C@@](C)(F)CCS",
   "reaction_energy": -27,
   "barrier": 447,
   "error": 9
  }
 ]
}

{
 "reactant": "NCC1CN1S",
 "reactions_kj_mol": [
  {
   "product": "C/C(CN)=N/S",
   "reaction_energy": -96,
   "barrier": 228,
   "error": 9
  }
 ]
}

{
 "reactant": "C[C@@H]1S[C@]1(N)CN",
 "reactions_kj_mol": [
  {
   "product": "CC(S)C(=N)CN",
   "reaction_energy": 7,
   "barrier": 122,
   "error": 2
  },
  {
   "product": "CC(S)/C(N)=C/N",
   "reaction_energy": 3,
   "barrier": 157,
   "error": 2
  },
  {
   "product": "CC(S)/C(N)=C\\N",
   "reaction_energy": 23,
   "barrier": 183,
   "error": 2
  },
  {
   "product": "CC(N)C(=S)CN",
   "reaction_energy": 25,
   "barrier": 232,
   "error": 2
  },
  {
   "product": "C=CC(N)(S)CN",
   "reaction_energy": 35,
   "barrier": 259,
   "error": 2
  },
  {
   "product": "CCSC(=N)CN",
   "reaction_energy": -4,
   "barrier": 399,
   "error": 2
  }
 ]
}

{
 "reactant": "CC(S)=C=C(N)N",
 "reactions_kj_mol": [
  {
   "product": "CC(=S)C=C(N)N",
   "reaction_energy": -143,
   "barrier": 137,
   "error": 2,
   "type": "[1,3] hydrogen shift"
  },
  {
   "product": "C/C(S)=C\\C(=N)N",
   "reaction_energy": -96,
   "barrier": 169,
   "error": 2,
   "type": "[1,3] hydrogen shift"
  },
  {
   "product": "CC(S)=C=C([NH-])[NH3+]",
   "reaction_energy": 157,
   "barrier": 223,
   "error": 2,
   "type": "[1,3] hydrogen shift"
  }
 ]
}

{
 "reactant": "C[C@@H]1[C@H](CN)CP1C",
 "reactions_kj_mol": [
  {
   "product": "C=C1CP(C)C1C.N",
   "reaction_energy": 44,
   "barrier": 304,
   "error": 2,
   "type": "loss of ammonia"
  }
 ]
}